Computed reactions and their energies (gas phase, no zero-point energy; products apart)

N=C1C(=O)C(=O)NC1S

| product | reaction energy (eV) |
|---|---|
| N=C1C(=O)C(=O)[NH2+]C1[S-] | 1.54 ± 0.03 |
| N=c1cnc(=O)c1=O.S | 1.25 ± 0.03 |
| N=C=C(S)NC(=O)C=O | 1.07 ± 0.03 |
| N#CC(=O)C(=O)NCS | 0.08 ± 0.03 |
| N=C1C(S)=[NH+]C(O)=C1[O-] | 1.57 ± 0.09 |

C=CC(=O)C(O)=C(C)C

| product | reaction energy (eV) |
|---|---|
| C=CC1(O)C(=O)C1(C)C | 1.40 ± 0.02 |
| CC(C)=C1OCCC1=O | -0.37 ± 0.02 |
| C=CC(=O)C(=O)C(C)C | -0.20 ± 0.02 |